Easiest reactions found, calculated (gas phase, no zero-point energy; from a machine-learned potential, ±0.4 kcal/mol)

product, barrier, reaction energy (kcal/mol)

CC(C)(C)[CH+]c1ccccc1
C[C+](C)C(C)c1ccccc1	10.6	-1.1  ([1,2] shift of a group)